Calculated reactions (gas phase, electronic energies; products apart; closed-shell steps only; machine-learned potential)

reactant: COc1ccc(C/C([O-])=[CH:2]\C(=O)[CH2:1]OC(F)(F)F)cc1
product: COc1ccc(CC(=O)[CH2:2]/C([O-])=[CH:1]/OC(F)(F)F)cc1
bonds: broken C1–H3; formed C2–H3
barrier: 65.6 ± 1.4 kcal/mol
reaction energy: +14.3 ± 1.4 kcal/mol


reactant: CC/C(=[CH:1]\O)[PH:2]O
product: CC/C([CH2:1]O)=[P:2]\O
bonds: broken P2–H3; formed C1–H3
barrier: 44.8 ± 0.5 kcal/mol
reaction energy: +0.3 ± 0.5 kcal/mol

reactant: CC/C(=C\[OH:1])[PH:2][OH:3]
product: CCC(C=[O:1])=[PH:2].[OH2:3]
bonds: broken O1–H4, P2–O3; formed O3–H4
barrier: 56.6 ± 0.5 kcal/mol
reaction energy: +21.4 ± 0.5 kcal/mol

reactant: C[CH2:1]/C(=C\[OH:2])PO
product: C/[CH:1]=C(\C=[O:2])PO.[H:3][H:4]
bonds: broken C1–H3, O2–H4; formed H3–H4
barrier: 62.9 ± 0.5 kcal/mol
reaction energy: +28.1 ± 0.5 kcal/mol

reactant: CC/[C:1](=C\[OH:2])PO
product: CC[CH:1](C=[O:2])PO
bonds: broken O2–H3; formed C1–H3
barrier: 64.6 ± 0.5 kcal/mol
reaction energy: -6.5 ± 0.5 kcal/mol

reactant: OP/C(=C/[OH:3])[CH2:2][CH3:1]
product: OPC(C=[O:3])=[CH2:2].[CH4:1]
bonds: broken C1–C2, O3–H4; formed C1–H4
barrier: 66.5 ± 0.5 kcal/mol
reaction energy: +13.3 ± 0.5 kcal/mol


reactant: CC(C)C1(CCCl)[O:1][N:2]1[CH3:3]
product: CC(C)C(CCCl)([OH:1])[N:2]=[CH2:3]
bonds: broken O1–N2, C3–H4; formed O1–H4
barrier: 51.2 ± 0.7 kcal/mol
reaction energy: -41.5 ± 0.7 kcal/mol

reactant: CC(C)[C:1]1([CH2:2]CCl)N(C)[O:3]1
product: CC(C)/[C:1](N(C)[OH:3])=[CH:2]/CCl
bonds: broken C1–O3, C2–H4; formed O3–H4
barrier: 66.1 ± 0.7 kcal/mol
reaction energy: -0.5 ± 0.7 kcal/mol

reactant: CC(C)[C:1]1([CH2:2]CCl)O[N:3]1C
product: CC(C)/[C:1](O[NH:3]C)=[CH:2]/CCl
bonds: broken C1–N3, C2–H4; formed N3–H4
barrier: 66.2 ± 0.7 kcal/mol
reaction energy: +0.5 ± 0.7 kcal/mol

reactant: CN1[C:2](CCCl)([CH:1](C)C)[O:3]1
product: CN([C:2](CCCl)=[C:1](C)C)[OH:3]
bonds: broken C1–H4, C2–O3; formed O3–H4
barrier: 67.0 ± 0.7 kcal/mol
reaction energy: -0.8 ± 0.7 kcal/mol


reactant: C=C(C)C(F)SC(=[O:1])[CH2:2][O:3][CH3:4]
product: C=C(C)C(F)SC([OH:1])=[CH2:2].[O:3]=[CH2:4]
bonds: broken C2–O3, C4–H5; formed O1–H5
barrier: 66.8 ± 0.8 kcal/mol
reaction energy: +24.2 ± 0.8 kcal/mol